Lowest calculated barriers found (gas phase, no zero-point energy; relative to separate molecules; ±9 kJ/mol)

reaction, reaction energy, barrier (kJ/mol)
C=CPC(C)Cl.[C]1C=P[SiH2]O1 -> C=CP([C@H]1C=P[SiH2]O1)[C@H](C)Cl | -312 | -3
C=CPC(C)Cl.[C]1C=P[SiH2]O1 -> C=C(P[C@H](C)Cl)[C@@H]1C=P[SiH2]O1 | -298 | 41